[R]CN=C with hydroxylamine (addition): calculated barriers for 5 substituents R (gas phase, no zero-point energy; relative to separate molecules; closed-shell steps only; lowest routes found; ±0.6 kcal/mol)

R = methylthio: C=NCSC.NO → CSCNCNO

| R | barrier (kcal/mol) | reaction energy (kcal/mol) |
|---|---|---|
| trifluoromethoxy | 41 | -21 |
| methylthio | 43 | -20 |
| acetoxy | 44 | -19 |
| dihydroxyboryl | 45 | -16 |
| H | 50 | -18 |